Calculated barriers (electronic energies, gas phase; relative to separate molecules; from a machine-learned potential)

reaction, barrier (kcal/mol)
C#Cc1ccc(C#N)cc1.O=[O+][O-] -> N#Cc1ccc(C2=COOO2)cc1 | 8.7 ± 0.9
C#Cc1ccc(C#N)cc1.O=[O+][O-] -> C#C[C@@]12C=CC(C#N)=C[C@@H]1OOO2 | 16.3 ± 0.9
C#Cc1ccc(C#N)cc1.O=[O+][O-] -> C#Cc1ccc(C2=NOOO2)cc1 | 19.6 ± 1.0
C#Cc1ccc(C)cc1.O=[O+][O-] -> Cc1ccc(C2=COOO2)cc1 | 8.1 ± 0.5
C#Cc1ccc(C)cc1.O=[O+][O-] -> C#CC1=C[C@@H]2OOO[C@]2(C)C=C1 | 10.8 ± 0.5
C#Cc1ccc(C)cc1.O=[O+][O-] -> C#CC1=CC=C(C)[C@@H]2OOO[C@H]12 | 13.4 ± 0.5
C#Cc1ccc(C)cc1.O=[O+][O-] -> C#Cc1ccc(C)cc1OOO | 34.3 ± 2.1
C#Cc1ccc(F)cc1.O=[O+][O-] -> Fc1ccc(C2=COOO2)cc1 | 8.3 ± 0.8
C#Cc1ccc(F)cc1.O=[O+][O-] -> C#CC1=C[C@@H]2OOO[C@]2(F)C=C1 | 13.4 ± 0.8
C#Cc1ccc(F)cc1.O=[O+][O-] -> C#CC1=CC=C(F)[C@@H]2OOO[C@H]12 | 14.2 ± 0.8
C#Cc1ccc(F)cc1.O=[O+][O-] -> C#C[C@@]12C=CC(F)=C[C@@H]1OOO2 | 15.3 ± 0.8
C#CS(C)(=O)=O.O=[O+][O-] -> CS(=O)(=O)C1=COOO1 | 7.8 ± 0.6
C#CCC(=O)O.O=[O+][O-] -> O=C(O)CC1=COOO1 | 7.6 ± 0.4
C#CCC(=O)O.O=[O+][O-] -> C#CC(OOO)C(=O)O | 24.6 ± 2.0
C#CCC#C.O=[O+][O-] -> C#CCC1=COOO1 | 7.3 ± 0.4
C#CC(=O)O.O=[O+][O-] -> O=C(O)C1=COOO1 | 8.7 ± 0.3
C#CC(=O)O.O=[O+][O-] -> C#CC(=O)OOOO | 19.5 ± 0.3
C#CCC=C.O=[O+][O-] -> C#CCC1COOO1 | 4.3 ± 0.4
C#CCC=C.O=[O+][O-] -> C=CCC1=COOO1 | 7.8 ± 0.5